Calculated reactions (electronic energies, gas phase; reactants and products apart; closed-shell steps only; machine-learned potential)

N=C(N)C(=N)[CH2:1][S:2][NH2:3] → N=C(N)C(=N)[CH:1]=[S:2].[NH3:3] (loss of ammonia): broken C1–H4, S2–N3; formed N3–H4; ΔE 15 ± 1 kcal/mol   activation energy 53 ± 1 kcal/mol

N=C(CSN)[C:2](=[NH:1])[NH2:3] → N=C(CSN)[C:2]#[N:1].[NH3:3] (loss of ammonia): broken N1–H4, C2–N3; formed N3–H4; ΔE 17 ± 1 kcal/mol   activation energy 68 ± 1 kcal/mol

N=C(N)C(=[NH:1])[CH2:2]SN → N=C(N)/C([NH2:1])=[CH:2]/SN ([1,3] hydrogen shift): broken C2–H3; formed N1–H3; ΔE 1 ± 1 kcal/mol   activation energy 68 ± 1 kcal/mol

N=[C:1]([NH2:2])[C:3](=N)CSN → N=[C:1]=[NH:2].N=[CH:3]CSN (fragmentation): broken C1–C3, N2–H4; formed C3–H4; ΔE 29 ± 1 kcal/mol   activation energy 103 ± 1 kcal/mol

N=C(N)C(=N)[CH2:1][S:2][NH2:3] → N=C(N)C(=N)[CH3:1].[S:2]=[NH:3] (fragmentation): broken C1–S2, N3–H4; formed C1–H4; ΔE 38 ± 2 kcal/mol   activation energy 106 ± 1 kcal/mol

---

CN(CC[CH3:1])[CH:2]=[C:3]=O → CN1CC[CH2:1][C:3](=O)[CH2:2]1 (rearrangement): broken C1–H4; formed C1–C3, C2–H4; ΔE -30 ± 1 kcal/mol   activation energy 60 ± 1 kcal/mol

CC[CH2:1][N:2](C)[CH:3]=C=[O:4] → C(#[CH:3])[OH:4].CC/[CH:1]=[N:2]/C (fragmentation): broken C1–H5, N2–C3; formed O4–H5; ΔE 37 ± 1 kcal/mol   activation energy 62 ± 1 kcal/mol

CCC[N:1]([CH3:2])[CH:3]=C=[O:4] → C(#[CH:3])[OH:4].CCC[N:1]=[CH2:2] (fragmentation): broken N1–C3, C2–H5; formed O4–H5; ΔE 40 ± 1 kcal/mol   activation energy 65 ± 1 kcal/mol

CC[CH2:1][N:2](C)[CH:3]=C=[O:4] → C(#[CH:3])[OH:4].CC/[CH:1]=[N:2]\C (fragmentation): broken C1–H5, N2–C3; formed O4–H5; ΔE 41 ± 1 kcal/mol   activation energy 66 ± 1 kcal/mol

C[CH2:1][CH2:2][N:3](C)C=C=O → C[CH:1]=[CH2:2].C[NH:3]C=C=O (loss of propene): broken C1–H4, C2–N3; formed N3–H4; ΔE 19 ± 1 kcal/mol   activation energy 75 ± 1 kcal/mol

---

C(N=[NH:3])=[CH2:2].CC(Br)[CH:1](O)O → CC(Br)[C:1](O)(O)[CH2:2]/C=N\[NH2:3] (addition): broken C1–H4; formed C1–C2, H4–N3; ΔE -32 ± 1 kcal/mol   activation energy 40 ± 2 kcal/mol

C=CN=[NH:2].OC(O)C(Br)[CH3:1] → C=C[N-][NH2+:2][CH2:1]C(Br)C(O)O (addition): broken C1–H3; formed C1–N2, H3–N2; ΔE 14 ± 1 kcal/mol   activation energy 52 ± 2 kcal/mol

C(N=[NH:3])=[CH2:2].C[CH:1](Br)C(O)O → C[C:1](Br)(C(O)O)[NH:3]/N=C\[CH3:2] (addition): broken C1–H4; formed C1–N3, H4–C2; ΔE -30 ± 1 kcal/mol   activation energy 53 ± 2 kcal/mol

CC(Br)C(O)[OH:1].N=N[CH:3]=[CH2:2] → C[C@H](Br)[C@@H](O)[O:1][CH2:2][CH2:3]N=N (addition): broken O1–H4; formed O1–C2, H4–C3; ΔE -11 ± 1 kcal/mol   activation energy 62 ± 1 kcal/mol

---

C=C1SC[B:1](SC)[S:2][CH:3]1[OH:4] → C=C(SC[B:1](SC)[OH:4])[CH:3]=[S:2] (rearrangement): broken B1–S2, C3–O4; formed B1–O4; ΔE -4 ± 1 kcal/mol   activation energy 27 ± 1 kcal/mol

C=C1SCB(SC)[S:1][CH:2]1[OH:3] → C=C(SCB(SC)[SH:1])[CH:2]=[O:3] (rearrangement): broken S1–C2, O3–H4; formed S1–H4; ΔE 7 ± 1 kcal/mol   activation energy 52 ± 1 kcal/mol

CSB1SC(O)[C:2](=[CH2:1])[S:3][CH2:4]1 → CSB1S[C@H](O)[C@:2]2([CH2:1][S:3]2)[CH2:4]1 (rearrangement): broken S3–C4; formed C1–S3, C2–C4; ΔE -5 ± 1 kcal/mol   activation energy 72 ± 2 kcal/mol

CSB1C[S:2]C(=[CH2:1])C(O)S1 → CSB1C[SH+:2]C(=[CH-:1])C(O)S1 ([1,3] hydrogen shift): broken C1–H3; formed S2–H3; ΔE 82 ± 1 kcal/mol   activation energy 83 ± 1 kcal/mol

---

C[C@]([C@H](N)Br)([SH:1])[N:2]=O → C[C@]([C@H](N)Br)([S-:1])[NH+:2]=O ([1,3] hydrogen shift): broken S1–H3; formed N2–H3; ΔE 19 ± 1 kcal/mol   activation energy 28 ± 1 kcal/mol

C[C@](S)(N=O)[C@H:1]([NH2:2])[Br:3] → CC(S)(N=O)[CH:1]=[NH:2].[BrH:3] (loss of hydrogen bromide): broken C1–Br3, N2–H4; formed Br3–H4; ΔE 22 ± 1 kcal/mol   activation energy 30 ± 1 kcal/mol

C[C@:1](S)(N=[O:2])[C@@H:3](Br)[NH2:4] → Br[CH:3]=[NH:4].C/[C:1](S)=N/[OH:2] (fragmentation): broken C1–C3, N4–H5; formed O2–H5; ΔE 3 ± 1 kcal/mol   activation energy 34 ± 1 kcal/mol

C[C@]([C@H](N)Br)([SH:1])[N:2]=[O:3] → C[C@]1([C@H](N)Br)[S:1][N:2]1[OH:3] (rearrangement): broken S1–H4; formed S1–N2, O3–H4; ΔE 8 ± 1 kcal/mol   activation energy 42 ± 2 kcal/mol

C[C@](S)([N:1]=[O:2])[C@@H:3](Br)[NH2:4] → CC(S)([NH:1][OH:2])[C:3](Br)=[NH:4] (rearrangement): broken C3–H5, N4–H6; formed N1–H5, O2–H6; ΔE -3 ± 1 kcal/mol   activation energy 48 ± 1 kcal/mol

N[C@@H:3]([C@@:2](S)(N=O)[CH3:1])[Br:4] → N[C@@H:3]([CH3:1])[C@:2](S)(N=O)[Br:4] (rearrangement): broken C1–C2, C3–Br4; formed C1–C3, C2–Br4; ΔE 9 ± 1 kcal/mol   activation energy 65 ± 1 kcal/mol

---

F[CH2:2]C1CCC[CH+:1]1 → F[CH+:2]C1CCC[CH2:1]1 ([1,3] hydrogen shift): broken C2–H3; formed C1–H3; ΔE -2 ± 1 kcal/mol   activation energy 11 ± 1 kcal/mol

FCC1C[CH2:1]C[CH+:2]1 → FCC1C[CH+:1]C[CH2:2]1 (hydrogen shift): broken C1–H3; formed C2–H3; ΔE -2 ± 1 kcal/mol   activation energy 25 ± 1 kcal/mol

FCC1[CH2:1][CH2:2][CH2:3][CH+:4]1 → FC[C@@H]1[C@H:1]([CH3:2])[C@@H:4]1[CH2+:3] (rearrangement): broken C1–H5, C2–C3; formed C1–C4, C2–H5; ΔE 11 ± 1 kcal/mol   activation energy 34 ± 1 kcal/mol

---

CC=C=C[O:1][C:2](=S)[N:3](C)[CH2:4][OH:5] → CC=C=C[OH:1].C[N:3]=[C:2]=S.[CH2:4]=[O:5] (fragmentation): broken O1–C2, N3–C4, O5–H6; formed O1–H6; ΔE 34 ± 1 kcal/mol   activation energy 53 ± 1 kcal/mol

CC=C=COC(=S)[N:1](C)[CH2:2][OH:3] → CC=C=COC(=S)[NH:1]C.[CH2:2]=[O:3] (loss of formaldehyde): broken N1–C2, O3–H4; formed N1–H4; ΔE 18 ± 1 kcal/mol   activation energy 59 ± 1 kcal/mol

CC=C=CO[C:1](=S)[N:2](C)[CH2:3]O → C/[N:2]=[CH:3]/O.CC=C=CO[CH:1]=S (fragmentation): broken C1–N2, C3–H4; formed C1–H4; ΔE 24 ± 1 kcal/mol   activation energy 78 ± 1 kcal/mol

CC=C=CO[C:1](=S)[N:2](C)[CH2:3]O → C/[N:2]=[CH:3]\O.CC=C=CO[CH:1]=S (fragmentation): broken C1–N2, C3–H4; formed C1–H4; ΔE 27 ± 1 kcal/mol   activation energy 88 ± 1 kcal/mol

---

C1=[CH:2]/C(=C\[NH2:1])[CH:4]([Cl:5])C[S:3]1 → C(C1=[CH:4]C[S+:3]([Cl:5])[CH-][CH2:2]1)=[NH:1] (rearrangement): broken N1–H6, C4–Cl5; formed C2–H6, S3–Cl5; ΔE 30 ± 1 kcal/mol   activation energy 67 ± 1 kcal/mol

---

C=N/C(=[CH:1]/C)[NH:2][O:3][CH2:4]F → C=NC([CH2:1]C)=[NH:2].F[CH:4]=[O:3] (fragmentation): broken N2–O3, C4–H5; formed C1–H5; ΔE -43 ± 1 kcal/mol   activation energy 25 ± 1 kcal/mol

C=N/C(=[CH:1]/C)[NH:2][O:3]CF → C=NC([CH:1](C)[O:3]CF)=[NH:2] ([1,3] shift of a group): broken N2–O3; formed C1–O3; ΔE -41 ± 1 kcal/mol   activation energy 36 ± 2 kcal/mol

C/[CH:2]=C(/N=[CH2:1])NOCF → C[CH:2]1C(NOCF)=N[CH2:1]1 (ring closure (ring of 4)): formed C1–C2; ΔE -1 ± 1 kcal/mol   activation energy 38 ± 1 kcal/mol

C=N/C(=[CH:1]/C)[NH:2][O:3][CH2:4][F:5] → C=NC([CH:1](C)[F:5])=[NH:2].[O:3]=[CH2:4] (loss of formaldehyde): broken N2–O3, C4–F5; formed C1–F5; ΔE -24 ± 1 kcal/mol   activation energy 43 ± 1 kcal/mol

C/[CH:2]=C(/N=[CH2:1])[NH:3][O:4]CF → C[CH:2]1/C(=N/[CH2:1][O:4]CF)[NH:3]1 (rearrangement): broken N3–O4; formed C1–O4, C2–N3; ΔE -17 ± 1 kcal/mol   activation energy 58 ± 2 kcal/mol

---

C[C:1]1(C(=N)C=O)N[S:2]1 → C/[C:1](=[NH+]/[S-:2])C(=N)C=O (ring opening): broken C1–S2; ΔE -2 ± 1 kcal/mol   activation energy 22 ± 1 kcal/mol

C[C:1]1(C(=N)C=O)N[S:2]1 → C/[C:1](=[NH+]\[S-:2])C(=N)C=O (ring opening): broken C1–S2; ΔE -7 ± 1 kcal/mol   activation energy 31 ± 2 kcal/mol

CC1(C(=[NH:1])[CH:2]=[O:3])NS1 → C[C@@]1(C2=[N:1][C@@H:2]2[OH:3])NS1 (rearrangement): broken N1–H4; formed N1–C2, O3–H4; ΔE 29 ± 1 kcal/mol   activation energy 56 ± 2 kcal/mol

CC1(C(=N)[CH:1]=[O:2])S[NH:3]1 → C[C@]12S[N:3]1[C@H:1]([OH:2])C2=N (rearrangement): broken N3–H4; formed C1–N3, O2–H4; ΔE 13 ± 1 kcal/mol   activation energy 60 ± 1 kcal/mol

---

C=C(CC[OH:3])[CH:1]=[S:2] → C=C1CC[O:3][CH:1]1[SH:2] (rearrangement): broken O3–H4; formed C1–O3, S2–H4; ΔE -5 ± 1 kcal/mol   activation energy 32 ± 1 kcal/mol

OCCC(C=[S:2])=[CH2:1] → OCCC1=C[S:2][CH2:1]1 (ring closure (ring of 4)): formed C1–S2; ΔE 5 ± 1 kcal/mol   activation energy 34 ± 1 kcal/mol

S=CC(=[CH2:1])[CH2:2][CH2:3][OH:4] → S=CC([CH3:1])=[CH2:2].[CH2:3]=[O:4] (loss of formaldehyde): broken C2–C3, O4–H5; formed C1–H5; ΔE 18 ± 1 kcal/mol   activation energy 46 ± 1 kcal/mol

C(C(CC[OH:3])=[CH2:1])=[S:2] → C(=C1/CC[O:3][CH2:1]1)/[SH:2] (rearrangement): broken O3–H4; formed C1–O3, S2–H4; ΔE -4 ± 1 kcal/mol   activation energy 62 ± 1 kcal/mol

S=C[C:2](CC[OH:3])=[CH2:1] → S=C[CH:2]1CC[O:3][CH2:1]1 (rearrangement): broken O3–H4; formed C1–O3, C2–H4; ΔE -3 ± 1 kcal/mol   activation energy 63 ± 1 kcal/mol

C=C(C=S)[CH2:1][CH2:2][OH:3] → C=C(C=S)[CH:1]=[CH2:2].[OH2:3] (loss of water): broken C1–H4, C2–O3; formed O3–H4; ΔE 12 ± 1 kcal/mol   activation energy 68 ± 1 kcal/mol

---

CN[C:1]1=C2C(=O)CC[CH:2]21 → CN[C:1]C1=[CH:2]CCC1=O (ring opening): broken C1–C2; ΔE -18 ± 1 kcal/mol   activation energy 17 ± 1 kcal/mol

C[NH:1]C1=C2C(=[O:2])CCC21 → C/[N:1]=C1/C2=C([OH:2])CCC21 ([1,5] hydrogen shift): broken N1–H3; formed O2–H3; ΔE 17 ± 1 kcal/mol   activation energy 32 ± 1 kcal/mol

CNC1=C2[C:1](=O)[CH2:2][CH2:3][CH:4]12 → CNC1=[CH:4]C1=[C:1]=O.[CH2:2]=[CH2:3] (retro-[4+2] cycloaddition): broken C1–C2, C3–C4; ΔE 56 ± 1 kcal/mol   activation energy 59 ± 1 kcal/mol

CN[C:1]1=C2C(=O)C[CH2:2][CH:3]21 → CN[C:1]12C(=[CH:3]1)C(=O)C[CH2:2]2 ([1,3] shift of a group): broken C2–C3; formed C1–C2; ΔE 13 ± 1 kcal/mol   activation energy 63 ± 1 kcal/mol

C[NH:1]C1=[C:2]2C(=O)CCC12 → C/[N:1]=C1\[C@@H]2CCC(=O)[C@H:2]12 ([1,3] hydrogen shift): broken N1–H3; formed C2–H3; ΔE -22 ± 1 kcal/mol   activation energy 66 ± 1 kcal/mol